[3,3] sigmatropic shift, calculated barrier and reaction energy (gas phase, electronic energies; closed-shell steps only; from a machine-learned potential)

(barrier, reaction energy; kcal/mol)
C=C(C)C(N)(Br)SC(=S)CN | C/C(CSC(=S)CN)=C(\N)Br | 19.5 ± 0.8 | -6.5 ± 0.8
CC(C=O)C(=S)C=S | C/C=C\OSC=C=S | 51.5 ± 0.6 | 29.4 ± 0.6
C=C[C@](C)(N)[C@H](C)C=S | C/C=C/SC/C=C(\C)N | 25.4 ± 0.6 | -5.5 ± 0.6
C=CC1(C)OC=C(/N=C\S)O1 | CC1=CCC(C=O)(/N=C\S)O1 | 42.1 ± 2.2 | -13.5 ± 0.8
C#CCS/C=N/NC | C=C=CN(C=S)NC | 33.3 ± 0.6 | -8.1 ± 0.6
C=NCC1(C)OC1=C | C=NCCC1=C(C)O1 | 58.2 ± 0.6 | 38.7 ± 0.6